Lowest calculated barriers found (gas phase, no zero-point energy; reactants and products apart; closed-shell steps only)

From CC1=C(Cl)NN1.NC#C/N=C/O

| product | barrier (kJ/mol) | reaction energy (kJ/mol) | kind |
|---|---|---|---|
| C[C@@]12NN[C@]1(Cl)C(N)=C=N[C@@H]2O | 101 ± 4 | -110 ± 4 | [4+2] cycloaddition |

From CC=C=C1CON(C)C1

| product | barrier (kJ/mol) | reaction energy (kJ/mol) | kind |
|---|---|---|---|
| C=NOCC(=C)/C=C\C | 206 ± 3 | -35 ± 3 |  |
| C=NCC(=C=CC)CO | 243 ± 3 | -100 ± 3 |  |
| C=CC#CCN(C)OC | 341 ± 9 | 77 ± 3 |  |

From CC[SiH2]CC(=N)OC

| product | barrier (kJ/mol) | reaction energy (kJ/mol) | kind |
|---|---|---|---|
| C=C=N.CC[SiH2]OC | 204 ± 2 | 70 ± 2 |  |
| CC[SiH2]CC#N.CO | 262 ± 2 | 51 ± 2 | loss of methanol |
| CC[SiH2]/C=C(\N)OC | 268 ± 2 | 38 ± 2 | [1,3] hydrogen shift |
| CC[SiH2]C=C=N.CO | 315 ± 2 | 141 ± 2 | loss of methanol |
| C=O.CC[SiH2]CC=N | 383 ± 2 | 116 ± 2 | loss of formaldehyde |
| CO.N=C1CC[SiH2]C1 | 409 ± 2 | 69 ± 2 | loss of methanol |
| CC[SiH2]C.COC#N | 440 ± 2 | 117 ± 2 |  |